Lowest calculated barriers found (electronic energies, gas phase; reactants and products apart; ±0.6 kcal/mol)

reactant: C=C(NN)C(=S)OC
product: CO/C([S-])=C(\C)[NH+]=N
reaction energy: 0.4 kcal/mol
barrier: 38.0 kcal/mol

reactant: C=C(NN)C(=S)OC
product: COC(=S)/C(C)=N\N
reaction energy: -9.2 kcal/mol
barrier: 64.8 kcal/mol

reactant: C=C(NN)C(=S)OC
product: C=C1NNC1=S.CO
reaction energy: 30.4 kcal/mol
barrier: 65.6 kcal/mol

reactant: C=C(NN)C(=S)OC
product: C=O.CC(=C=S)NN
reaction energy: 35.5 kcal/mol
barrier: 76.9 kcal/mol

---

reactant: C=P.NC1=CC(=O)C=CC1=O
product: O=C1C=CC([O-])=C2[NH2+]PCC12
reaction energy: -4.6 kcal/mol
barrier: 12.2 kcal/mol

reactant: C=P.NC1=CC(=O)C=CC1=O
product: CPC1C(=N)C(=O)C=CC1=O
reaction energy: -19.9 kcal/mol
barrier: 15.3 kcal/mol

reactant: C=P.NC1=CC(=O)C=CC1=O
product: NC12C=C(C=CC1=O)OPC2
reaction energy: 19.0 kcal/mol
barrier: 30.6 kcal/mol

reactant: C=P.NC1=CC(=O)C=CC1=O
product: NC1=CC(=O)C2C=C1OPC2
reaction energy: 11.8 kcal/mol
barrier: 34.1 kcal/mol

reactant: C=P.NC1=CC(=O)C=CC1=O
product: NC1=CC(=O)C2C=C1OCP2
reaction energy: 24.1 kcal/mol
barrier: 36.0 kcal/mol

---

reactant: [C-]#[N+]C(=C=S)CC(=O)O
product: [C-]#[N+]C(=C)C(O)=S.[C-]#[O+]
reaction energy: 2.5 kcal/mol
barrier: 41.8 kcal/mol

reactant: [C-]#[N+]C(=C=S)CC(=O)O
product: O=C1CC(=C=S)N=CO1
reaction energy: -16.1 kcal/mol
barrier: 48.8 kcal/mol

reactant: [C-]#[N+]C(=C=S)CC(=O)O
product: O=C=O.[C-]#[N+]C(=C)C=S
reaction energy: -13.5 kcal/mol
barrier: 53.0 kcal/mol

reactant: [C-]#[N+]C(=C=S)CC(=O)O
product: [C-]#[N+]C1CC(=O)OC1=S
reaction energy: -16.4 kcal/mol
barrier: 56.8 kcal/mol

reactant: [C-]#[N+]C(=C=S)CC(=O)O
product: O=C=O.[C-]#[N+]C(C)=C=S
reaction energy: -8.4 kcal/mol
barrier: 77.1 kcal/mol